[1,3] hydrogen shift, calculated (gas phase, electronic energies; closed-shell steps only; from a machine-learned potential, ±0.03 eV)

barrier, reaction energy in eV
- CC(=O)Nc1ccc(C#N)s1 → CC(=O)/N=C1/CC=C(C#N)S1: 3.39, 0.72
- CC1(C)NC(=O)CCP1 → CC1(C)NC(O)=CCP1: 2.78, 0.86
- CC(=O)Nc1ccc(C(C)C)s1 → C/C([O-])=N/c1ccc(C(C)C)[sH+]1: 3.57, 2.64
- C=C=C(C(C)=O)C(C)F → C=C=C(C(=C)O)C(C)F: 3.07, 0.57
- CC(=O)c1ccc(C#N)s1 → C=C(O)c1ccc(C#N)s1: 2.97, 0.52
- Nc1ccc(-c2ccco2)s1 → N=C1CC=C(c2ccco2)S1: 3.32, 0.41
- CC(=O)Oc1ccc(C(F)F)s1 → C=C(O)Oc1ccc(C(F)F)s1: 3.31, 1.14
- COCc1ccc(C(N)=O)s1 → COCc1ccc(C(=N)O)s1: 1.98, 0.50
- C/C=C(\C)C(C)C(=O)NC → C/C=C(\C)C(C)/C(O)=N\C: 2.05, 0.64
- CS(=O)(=O)c1ccc(C2CC2)s1 → CS(=O)([O-])=C1C=CC(=C2CC2)[SH+]1: 4.66, 3.10
- CO[C@H](C)[C@@]1(N)CC1=O → CO[C@H](C)[C@@]1([NH3+])C=C1[O-]: 2.25, 1.30
- NC(=O)[C@H](N)[C@@H]1CC(F)(F)O1 → N=C(O)[C@H](N)[C@@H]1CC(F)(F)O1: 2.13, 0.60
- CS(=O)c1cccs1 → [CH2-][S+](O)c1cccs1: 2.19, 1.20
- CC1NC(=O)C(=O)OP1 → CC1N=C(O)C(=O)OP1: 1.88, 0.29
- C=C(C[SiH](F)Br)NC(C)=S → CC(=S)/N=C(/C)C[SiH](F)Br: 2.75, -0.07